Addition, calculated (electronic energies, gas phase; relative to separate molecules; closed-shell steps only)

barrier, reaction energy in kcal/mol
C=C(N)CN=O.C[SiH2]/C=N/P → C[SiH2]C(CC(=N)CN=O)NP: 18.7 ± 0.8, -21.2 ± 0.8
C=CO.COCOC(C)=O → COCOC(C)(O)CC=O: 27.9 ± 0.4, -5.5 ± 0.4
COCc1ccncc1.F → COCC1=CC(F)NC=C1: 31.1 ± 0.7, 8.8 ± 0.7
C=CO.COCc1ccc(N)cc1 → COCC1=CC=C(N)CC1CC=O: 43.3 ± 0.9, -2.1 ± 0.9
C=[N+](C)[O-].COCCl → CN(O)CCOCCl: 45.6 ± 0.6, -21.7 ± 0.6
C=[N+](C)[O-].COC → COCCN(C)O: 45.6 ± 0.5, -22.4 ± 0.5
Br.COCc1ccc(Cl)cc1 → COCC1=C[C@H](Br)[C@@H](Cl)C=C1: 46.9 ± 0.8, 11.7 ± 0.8
C=CCCOC.OO → COCCCCOO: 47.7 ± 0.4, -19.1 ± 0.3
C=CCCOC.N → COCCC(C)N: 55.2 ± 0.5, -17.0 ± 0.5
C=CC=C.COCC1CO1 → C/C=C\C[C@H]1O[C@H]1COC: 59.2 ± 2.0, -22.9 ± 0.4